Isomers by computed energy, kJ/mol (gas phase, no zero-point energy; best shapes found; ±3 kJ/mol)

CCC(/C=N\F)SC(N)=O  0
CCC1CN(F)NC(=O)S1  53
CCC(/C=N\F)SC(=N)O  71